[1,6] hydrogen shift, calculated (gas phase, electronic energies; closed-shell steps only; machine-learned potential)

reaction energy, barrier in kJ/mol
C=C(SC(=S)S)/C(=N/N)OC>>C=C(SC(=S)[S-])/C(=[NH+]/N)OC  +42 ± 3  44 ± 3
N#CC(=C=N)C=C=S>>N#CC(C#N)=C[C]S  +77 ± 2  119 ± 2
O=N[C@H](CO)[C@@H](O)C#CO>>O=[NH+][C@H](CO)[C@@H](O)C#C[O-]  +40 ± 9  131 ± 3
CC(N)C#COC=C=S>>CC(N)=C=C=[O+]/C=C/[S-]  +28 ± 3  191 ± 3
C=C(C)C(=O)C(N)SC>>C=[S+]C(N)C([O-])=C(C)C  +190 ± 3  235 ± 3